Loss of ketene, calculated (electronic energies, gas phase; products apart; closed-shell steps only; ±3 kJ/mol)

reaction energy, barrier in kJ/mol
C#COC(C)(NO)/C(C)=N/N>>C=C(NO)/C(C)=N/N.C=C=O  -69  82
C=C(O)OC(=S)CO>>C=C=O.O=C(S)CO  20  93
C=NC(O)C(C)=O>>C/N=C\O.C=C=O  97  296
CC(=O)O[C@@H]1CC[C@H]1S>>C=C=O.O[C@@H]1CC[C@H]1S  166  322
C=CC[C@@H]1CC[C@@H]1CC(C)=O>>C=C=O.C=CC[C@@H]1CC[C@@H]1C  118  385
CC(=O)C(C)CCC#N>>C=C=O.CCCCC#N  123  386